Isomers, calculated energies in kcal/mol (gas phase, no zero-point energy; best shapes found; machine-learned potential)

isomer,energy
C[C@H]1S[C@H]1C=S,0.0
C=C/C(S)=C\S,2.6 ± 0.4
C=C[C@H]1S[C@H]1S,5.3 ± 0.4
C=CC(S)C=S,7.6 ± 0.4
S=CC1(S)CC1,9.5 ± 0.4
S[C@H]1[C@H]2CS[C@@H]12,15.5 ± 0.4
C=CC(=[SH+])C[S-],44.6 ± 2.0

isomer,energy
O=C1C=C(F)SC1,0.0
Oc1csc(F)c1,4.6 ± 0.5
O=C(C=S)/C=C/F,25.0 ± 0.5
[O-]C1=C[S+]=C(F)C1,38.7 ± 0.5
FC(=S)/C=C1\CO1,44.0 ± 0.5
OC1=C=C(F)SC1,48.4 ± 0.5
O=C(C#CF)CS,57.4 ± 0.5

isomer,energy
CC(=O)C(C)(C)CCCS,0.0
CC1(C)CCCOC1(C)S,0.8 ± 0.7
CC(=S)OCCCC(C)C,12.4 ± 0.7
CC(=S)C(C)(C)CCCO,13.5 ± 0.7
C=CCC(C)(C)C(C)(O)S,13.8 ± 0.7
C=C(S)C(C)(C)CCCO,18.4 ± 0.7

isomer,energy
C=C1CC(NN)=NC(O)C1,0.0
C=C(C)C/C(=N\C=O)NN,2.7 ± 0.7
C=C(CC=O)CC(=N)NN,11.0 ± 0.7